Easiest reactions found, calculated (gas phase, electronic energies; reactants and products apart; closed-shell steps only; from a machine-learned potential)

Reactions of C=CS/C=C\S.F/C(S)=C1/CN1
1. C=CS[C@H](C=S)[C@@]1([C@H](F)S)CN1; barrier 24.2 ± 0.8 kcal/mol   energy change -36.3 ± 0.8 kcal/mol
Reactions of C=NC(=N)[C@H](C)S[C@@H](C)S
1. C=NC(=N)C(C)S.CC=S; barrier 46.2 ± 0.7 kcal/mol   energy change 23.9 ± 0.7 kcal/mol
2. C=CSC(C)S.CN=C=N; barrier 63.5 ± 0.7 kcal/mol   energy change 23.2 ± 0.7 kcal/mol
Reactions of NOC1=NOCC(N)N1
1. N=CCONC(=N)ON; barrier 47.6 ± 0.7 kcal/mol   energy change 15.8 ± 0.7 kcal/mol
2. N=CCO/N=C(\N)ON; barrier 50.5 ± 0.6 kcal/mol   energy change 9.2 ± 0.7 kcal/mol
3. N=C(NC(N)C=O)ON; barrier 59.9 ± 2.1 kcal/mol   energy change -34.5 ± 0.6 kcal/mol
4. C=CN.N=C(N=O)ON; barrier 61.6 ± 0.7 kcal/mol   energy change 43.7 ± 2.1 kcal/mol
5. N/C=C/O/N=C(\N)ON; barrier 67.3 ± 0.7 kcal/mol   energy change 12.7 ± 0.6 kcal/mol
6. N=O.NC1CON[C]N1; barrier 73.1 ± 0.6 kcal/mol   energy change 57.3 ± 2.1 kcal/mol
Reactions of CP/C(=N\C#N)C(C)O
1. C/P=C(/N=C=N)C(C)O; barrier 40.9 ± 0.7 kcal/mol   energy change 9.0 ± 0.6 kcal/mol